[1,4] hydrogen shift: 10 computed examples (gas phase, no zero-point energy; closed-shell steps only; from a machine-learned potential, ±0.02 eV)

(reaction energy; eV)
CC1CCCC(=O)N1O | CC1CCCC(O)=[N+]1[O-] | +0.43
N=C/C(O)=C/CC[SiH3] | [NH2+]=C/C([O-])=C/CC[SiH3] | +0.79
CN/C(=C(\C)CCl)N(C)P | CN/C(C(C)CCl)=[N+](\C)[PH-] | +0.63
CC(=C=O)N(C)[SiH2]S | C=[N+]([SiH2]S)/C(C)=C/[O-] | +0.53
CP(C)/C(O)=C\N | C[PH](C)=C(O)C=N | +1.18
C=NC(=S)C(=O)OC | C#[N+]/C(S)=C(\[O-])OC | +1.14
C=C(N)/C(Cl)=C/F | C/C(N)=C(/Cl)[C]F | +1.32
N=C1BC=CCC1 | [NH2+]=C1[BH-]=CC=CC1 | +0.17
CC1=C(O)CNS1 | CC1=S=NCC1O | +0.77
C=C(COC)NN | COC/C(C)=[NH+]\[NH-] | +0.49